Calculated relative energies of isomers, kJ/mol (electronic energies, gas phase; best shapes found; from a machine-learned potential)

| isomer | energy |
|---|---|
| C1=NCPC1 | 0 |
| C1=NCCP1 | 8 ± 1 |
| N=CC1CP1 | 57 ± 2 |
| NC1C=PC1 | 77 ± 2 |
| C1=[NH+][CH-]CP1 | 133 ± 2 |
| C1P[C@@H]2N[C@H]12 | 138 ± 1 |
| CPC1C=N1 | 169 ± 1 |
| PCC1C=N1 | 179 ± 1 |

| isomer | energy |
|---|---|
| CC1(C)CCN=C1N | 0 |
| CC1(C)CCNC1=N | 5 ± 2 |
| CC(C)CCN=C=N | 84 ± 2 |

| isomer | energy |
|---|---|
| CC1CC=C(C=N)O1 | 0 |
| C=C(C)/C=C(\O)C=N | 5 ± 2 |
| C[C@@H]1C[C@H]1C(=O)C=N | 29 ± 2 |
| C/C=C/C=C(\O)C=N | 35 ± 2 |
| C[C@@H]1C[C@H]1[C@]1(O)C=N1 | 169 ± 2 |

| isomer | energy |
|---|---|
| C=COC#C/N=N/NN=C | 0 |
| C=COC12[C]N=NNN1C2 | 111 ± 3 |
| C=COC1=C=NN2NN2C1 | 112 ± 3 |

| isomer | energy |
|---|---|
| C[C@@]1(N)CC(=S)O[C@@H]1Br | 0 |
| CC(N)(CC=S)C(=O)Br | 25 ± 3 |
| CC(N)(C=O)CC(=S)Br | 54 ± 3 |
| C=C(S)OC(Br)C(=C)N | 132 ± 3 |

| isomer | energy |
|---|---|
| C/C=C/CC(=O)C(C)=N | 0 |
| C=C[C@@H]1CC(=O)[C@]1(C)N | 41 ± 3 |
| C=C[C@@H]1C=C(O)[C@]1(C)N | 93 ± 3 |
| C=C=CC/C(O)=C(\C)N | 111 ± 3 |
| C=C=CC(C)(N)C(=C)O | 113 ± 3 |
| C=C[C@@H]1C[C@]2(O)N[C@]12C | 136 ± 3 |